Calculated barriers (gas phase, no zero-point energy)

CNS[C@@H](O)[C@@H](C)O[C@@H](O)S

| product | barrier (kJ/mol) | kind |
|---|---|---|
| CNS[C@@H](O)[C@@H](C)O.OC=S | 162 ± 3 |  |
| CNS[C@@H](O)[C@@H](C)O.O=CS | 203 ± 3 |  |

---

C#C[C@]1(NCC)[C@H](N)[C@@H]1OC

| product | barrier (kJ/mol) | kind |
|---|---|---|
| C=C=C(NCC)C(C=N)OC | 125 ± 3 |  |
| C#C/C(=N\CC)C(CN)OC | 197 ± 9 |  |